Loss of hydrogen, calculated (gas phase, no zero-point energy; products apart, ions in contact; closed-shell steps only; from a machine-learned potential)

reaction energy, barrier in kcal/mol
N/N=C\C[SiH3] → C1=NN[SiH2]C1.[H][H]: -0.9 ± 0.3, 49.8 ± 0.4
NC[S-] → N=C[S-].[H][H]: 10.7 ± 0.2, 55.9 ± 0.2
C/C(O)=C(\S)C(C)C → C=C(O)C(=S)C(C)C.[H][H]: 27.3 ± 0.6, 57.3 ± 0.6
C/C=C(\O)OC(=O)SN → C=CC(=O)OC(=O)SN.[H][H]: 21.8 ± 0.6, 62.0 ± 0.6
CC1=C(O)CNN1C → C=C1C(=O)CNN1C.[H][H]: 21.6 ± 0.6, 64.0 ± 0.6
CO[C@@]1(C)CN=N[C@@H]1C → COC1(C)C=NN=C1C.[H][H]: 27.7 ± 0.6, 64.9 ± 0.6
C/C(N)=C(/C)[SiH3] → C=C([SiH3])C(C)=N.[H][H]: 31.8 ± 0.4, 65.4 ± 0.4
[SiH3]C[S-] → [H][H].[SiH2]=C[S-]: 41.2 ± 0.3, 74.1 ± 0.2
CC1=CNC1 → CC1=CN=C1.[H][H]: 60.7 ± 0.3, 86.7 ± 0.3
OC(F)OC1CC1 → O=C(F)OC1CC1.[H][H]: 13.8 ± 0.5, 88.8 ± 0.5
CC1=CNC1 → C=C1C=NC1.[H][H]: 30.0 ± 0.3, 90.2 ± 0.4
C/C(F)=C/N → C=C(F)C=N.[H][H]: 34.6 ± 0.4, 95.3 ± 0.4